Calculated start, saddle point and product (electronic energies, gas phase; ±2 kJ/mol)

C[C@@H]1CC2=NCC[C@@H]21 → C=C=NCC/C=C\C

19
reactant, positions in Å
C -0.87 1.67 0.72
C 0.36 0.85 1.05
C 1.55 1.13 0.05
C 1.05 -0.10 -0.65
N 0.63 -0.42 -1.80
C -0.35 -1.51 -1.58
C -0.86 -1.35 -0.12
C 0.32 -0.64 0.55
H -1.73 1.35 1.31
H -1.13 1.58 -0.33
H -0.69 2.72 0.93
H 0.63 0.95 2.10
H 1.53 2.06 -0.51
H 2.51 0.99 0.53
H 0.14 -2.48 -1.73
H -1.14 -1.43 -2.31
H -1.11 -2.30 0.34
H -1.75 -0.73 -0.11
H 0.92 -1.28 1.20

19
transition state, 188 kJ/mol above the reactant
C -1.18 1.57 0.82
C -0.06 0.72 1.31
C 2.20 0.84 -0.42
C 1.04 0.19 -0.70
N 0.30 -0.03 -1.72
C -0.45 -1.26 -1.53
C -0.82 -1.30 -0.03
C 0.26 -0.51 0.69
H -2.15 1.19 1.17
H -1.20 1.54 -0.27
H -1.08 2.60 1.16
H 0.59 1.10 2.08
H 2.90 1.08 -1.21
H 2.50 1.00 0.60
H 0.17 -2.12 -1.79
H -1.33 -1.28 -2.17
H -0.88 -2.32 0.35
H -1.79 -0.84 0.12
H 1.00 -1.10 1.21

19
product, +55 kJ/mol relative to the reactant
C -1.24 1.41 1.29
C -0.39 0.27 1.74
C 2.36 1.39 -1.38
C 1.24 0.72 -1.50
N 0.16 0.17 -1.65
C -0.05 -1.24 -1.34
C -0.95 -1.37 -0.11
C -0.26 -0.92 1.15
H -1.99 1.65 2.04
H -1.74 1.21 0.35
H -0.63 2.31 1.16
H 0.19 0.44 2.65
H 3.03 1.46 -2.22
H 2.61 1.86 -0.44
H 0.91 -1.75 -1.17
H -0.54 -1.70 -2.20
H -1.24 -2.41 -0.01
H -1.86 -0.79 -0.29
H 0.42 -1.64 1.59

Changing bonds at start, saddle and product (Å; atoms numbered as listed): C2-C3 1.57, 2.85, 4.30; C4-C8 1.50, 1.75, 3.45


CO[C@@H](O)[C@H](C)SN → CC(C=O)SN.CO (loss of methanol)

19
reactant, positions in Å
C -2.75 -0.21 0.37
O -1.52 0.44 0.68
C -0.54 0.25 -0.29
O -0.83 1.01 -1.44
C 0.80 0.62 0.34
C 1.91 0.77 -0.68
S 1.24 -0.57 1.63
N 1.55 -1.95 0.67
H -3.14 0.13 -0.59
H -2.61 -1.29 0.34
H -3.45 0.04 1.16
H -0.52 -0.79 -0.64
H -0.93 1.92 -1.16
H 0.65 1.55 0.90
H 2.07 -0.18 -1.20
H 2.83 1.06 -0.19
H 1.65 1.52 -1.43
H 2.52 -2.22 0.73
H 0.97 -2.72 0.97

19
transition state, 183 kJ/mol above the reactant
C -2.62 -0.18 0.64
O -1.60 0.81 0.53
C -0.41 0.49 -0.55
O -0.76 1.47 -1.35
C 0.90 0.62 0.20
C 2.06 0.70 -0.78
S 1.09 -0.70 1.43
N 1.35 -2.04 0.40
H -2.91 -0.54 -0.35
H -2.23 -1.01 1.23
H -3.47 0.26 1.14
H -0.62 -0.54 -0.86
H -1.68 1.52 -0.37
H 0.85 1.53 0.80
H 2.14 -0.24 -1.33
H 2.99 0.88 -0.25
H 1.88 1.51 -1.48
H 2.28 -2.42 0.53
H 0.67 -2.76 0.58

19
product, +29 kJ/mol relative to the reactant
C -2.64 1.08 2.01
O -1.57 1.71 1.32
C -0.29 -0.01 -1.36
O -1.33 0.60 -1.32
C 0.77 0.03 -0.29
C 2.12 0.45 -0.84
S 0.79 -1.61 0.49
N 1.49 -2.54 -0.76
H -2.63 -0.01 1.88
H -2.52 1.30 3.07
H -3.61 1.46 1.69
H -0.06 -0.67 -2.21
H -1.65 1.48 0.39
H 0.43 0.68 0.52
H 2.45 -0.26 -1.60
H 2.85 0.48 -0.04
H 2.05 1.44 -1.29
H 2.38 -2.94 -0.46
H 0.87 -3.29 -1.04

Bond lengths, start to saddle to product (Å; atoms in order): O2-C3 1.40, 1.64, 3.43; O4-H13 0.96, 1.35, 1.94; O2-H13 2.44, 1.15, 0.97